Easiest reactions found, calculated (gas phase, electronic energies; reactants and products apart; ±0.04 eV)

Start: C#CNOC#C.CC=C=C(C)C

| product | barrier (eV) | reaction energy (eV) |
|---|---|---|
| C#CON=C=CC(C)C=C(C)C | 1.02 | -2.37 |
| C#CON(C#C)/C(=C\C)C(C)C | 2.10 | -1.40 |
| C#CON=C=C.CC=C=C(C)C | 2.12 | -0.78 |